Loss of water, calculated (gas phase, electronic energies; products apart; closed-shell steps only; from a machine-learned potential, ±3 kJ/mol)

barrier, reaction energy in kJ/mol
CC(C)(O)/C=C/Cl>>C=C(C)/C=C/Cl.O  285  46
CC[C@](O)(CF)[C@H](C)C#N>>CC/C(=C/F)C(C)C#N.O  327  61
CC[C@](O)(Br)[C@H](O)CO>>CC/C(Br)=C(/O)CO.O  357  58
CC(CO)[SiH2]N>>C=C(C)[SiH2]N.O  280  42
C/C(=C\C(N)O)CBr>>C=C(/C=C/N)CBr.O  232  43
C=C1CC=C/C1=N\C(O)CC>>C=C1CC=C=C1/N=C\CC.O  281  312
CO[C@](C)(Cl)C[C@@H](C)O>>C=CCC(C)(Cl)OC.O  308  73
N=C1CN=NC1O>>N=C1C=NN=C1.O  268  36
CC(C)(O)C(C)(O)S>>CC(=S)C(C)(C)O.O  145  50
CCCP(C)N(C)C(C)O>>C=CN(C)P(C)CCC.O  219  43